Computed reactions, easiest found (gas phase, electronic energies; reactants and products apart; closed-shell steps only)

reaction, barrier, reaction energy (kcal/mol)
CNC(CS)C(C)(C)Cl>>CNC(CS)=C(C)C.Cl  51 ± 1  +18 ± 1
CNC(CS)C(C)(C)Cl>>CC(C)(Cl)/C=C/S.CN  62 ± 1  +19 ± 1
CNC(CS)C(C)(C)Cl>>CNC(S)CC(C)(C)Cl  77 ± 1  -1 ± 1
CNC(CS)C(C)(C)Cl>>C/N=C/C(C)(C)Cl.[CH2-][SH2+]  79 ± 1  +81 ± 1
CNC(CS)C(C)(C)Cl>>C=S.CNCC(C)(C)Cl  86 ± 1  +28 ± 1
CNC(CS)C(C)(C)Cl>>C/N=C/CS.CC(C)Cl  106 ± 1  +17 ± 1
CNC(CS)C(C)(C)Cl>>C/N=C/C(C)(C)Cl.CS  106 ± 1  +16 ± 1
C#CC(S)BN.N=CC(O)(F)P>>C=C(P[C@@](O)(F)C=N)[C@H](S)BN  67 ± 2  -39 ± 1